Calculated reactions, lowest barriers found (electronic energies, gas phase; products apart; closed-shell steps only; machine-learned potential)

Reactant: C=C1CSC(=O)C=C1SS
Product: C=C1CSC(=O)CC1=S=S
Reaction energy: 0.28 ± 0.03 eV
Barrier: 1.39 ± 0.03 eV

Reactant: C=C1CSC(=O)C=C1SS
Product: C=C1C[S+]=C(O)C=C1S[S-]
Reaction energy: 0.47 ± 0.03 eV
Barrier: 2.09 ± 0.03 eV

Reactant: C=C1CSC(=O)C=C1SS
Product: C=C1COC(=S)C=C1SS
Reaction energy: 0.56 ± 0.03 eV
Barrier: 2.89 ± 0.03 eV

Reactant: C=C1CSC(=O)C=C1SS
Product: C=C(C=S)/C(=C\C=O)SS
Reaction energy: 1.21 ± 0.03 eV
Barrier: 3.14 ± 0.03 eV

Reactant: NN1CSC2(F)CB12
Product: NN1CS[C]CB1F
Reaction energy: -2.23 ± 0.02 eV
Barrier: 0.96 ± 0.02 eV

Reactant: NN1CSC2(F)CB12
Product: N[N+]1=[BH-]C=C(F)SC1
Reaction energy: -2.12 ± 0.02 eV
Barrier: 1.59 ± 0.02 eV

Reactant: NN1CSC2(F)CB12
Product: NN1B=CC(F)SC1
Reaction energy: -0.15 ± 0.02 eV
Barrier: 2.19 ± 0.03 eV

Reactant: NC[C@H]1C[C@]1(F)C(=O)F
Product: [NH3+]C[C-]1CC1(F)C(=O)F
Reaction energy: 2.65 ± 0.03 eV
Barrier: 2.96 ± 0.03 eV

Reactant: NC[C@H]1C[C@]1(F)C(=O)F
Product: NC/C=C/C(F)=C(\O)F
Reaction energy: 0.73 ± 0.03 eV
Barrier: 3.35 ± 0.09 eV

Reactant: NC[C@H]1C[C@]1(F)C(=O)F
Product: O[C@]1(F)NC[C@H]2C[C@@]21F
Reaction energy: 2.24 ± 0.03 eV
Barrier: 3.61 ± 0.03 eV

Reactant: NC[C@H]1C[C@]1(F)C(=O)F
Product: C=C(CN)/C(F)=C(\O)F
Reaction energy: 0.38 ± 0.03 eV
Barrier: 3.66 ± 0.03 eV

Reactant: NC[C@H]1C[C@]1(F)C(=O)F
Product: NCC1CC1(F)F.[C-]#[O+]
Reaction energy: 0.71 ± 0.03 eV
Barrier: 4.33 ± 0.03 eV

Reactant: C=N[C@]1(O)CC[C@H]1Cl
Product: C=N.O=C1CCC1Cl
Reaction energy: 0.73 ± 0.02 eV
Barrier: 2.12 ± 0.02 eV

Reactant: C=N[C@]1(O)CC[C@H]1Cl
Product: OC1=NCC(Cl)CC1
Reaction energy: -1.51 ± 0.02 eV
Barrier: 2.58 ± 0.09 eV

Reactant: C=N[C@]1(O)CC[C@H]1Cl
Product: C=NC1(O)C=CC1.Cl
Reaction energy: 1.19 ± 0.02 eV
Barrier: 2.62 ± 0.02 eV

Reactant: C=N[C@]1(O)CC[C@H]1Cl
Product: C=NC(=O)CCCCl
Reaction energy: -0.72 ± 0.02 eV
Barrier: 3.28 ± 0.02 eV

Reactant: C=N[C@]1(O)CC[C@H]1Cl
Product: C=NC(=O)C(Cl)CC
Reaction energy: -0.63 ± 0.02 eV
Barrier: 3.32 ± 0.02 eV